Easiest reactions found, calculated (electronic energies, gas phase; relative to separate molecules; ±3 kJ/mol)

**C=CO.CC(=O)C(C)Cl**

| product | barrier (kJ/mol) | reaction energy (kJ/mol) |
|---|---|---|
| C=C(O[C@H](C)O)[C@@H](C)Cl | 152 | -45 |
| C/C(Cl)=C(/C)OCCO | 196 | -1 |
| C[C@H](Cl)[C@H](C)OCC=O | 207 | -28 |
| C=C(OCCO)C(C)Cl | 208 | -11 |
| C[C@@H](Cl)[C@H](C)OCC=O | 211 | -30 |